Computed reactions, easiest found (electronic energies, gas phase; products apart; closed-shell steps only)

# CC[C@H](C)[C@@H](NF)[C@H](O)F

| product | barrier (eV) | reaction energy (eV) | kind |
|---|---|---|---|
| CCC(C)C=N.F.O=CF | 2.02 ± 0.03 | -1.19 ± 0.03 |  |
| CC[C@H](C)[C@H](C=O)NF.F | 2.08 ± 0.03 | 0.53 ± 0.03 | loss of hydrogen fluoride |
| CC[C@H](C)C(=N)[C@H](O)F.F | 2.12 ± 0.03 | -1.71 ± 0.03 | loss of hydrogen fluoride |
| CC[C@H](C)[C@@](N)(F)[C@H](O)F | 2.23 ± 0.03 | -2.40 ± 0.03 |  |
| CCC(C)C=N.F.O[C]F | 2.62 ± 0.03 | 0.74 ± 0.03 |  |
| CC[C@H](C)N[C@@H](F)[C@H](O)F | 2.70 ± 0.03 | -2.03 ± 0.03 |  |
| CCC(C)CNF.O=CF | 3.93 ± 0.03 | 0.38 ± 0.03 |  |


# C#CC1=CC2(F)CN12

| product | barrier (eV) | reaction energy (eV) | kind |
|---|---|---|---|
| C#CC1=NCC(F)=C1 | 0.96 ± 0.03 | -2.22 ± 0.02 | ring opening |


# CC[Si](C)(O)CC

| product | barrier (eV) | reaction energy (eV) | kind |
|---|---|---|---|
| CC.CC[Si](C)=O | 2.82 ± 0.02 | 1.67 ± 0.02 | loss of ethane |
| C.CC[Si](=O)CC | 2.86 ± 0.02 | 1.69 ± 0.02 | loss of methane |
| C/C=[Si](\C)O.CC | 3.86 ± 0.02 | 2.28 ± 0.02 | loss of ethane |
| C=[Si](O)CC.CC | 4.01 ± 0.02 | 2.28 ± 0.02 | loss of ethane |


# O=NC1=CN1

| product | barrier (eV) | reaction energy (eV) | kind |
|---|---|---|---|
| N=CC#[N+][O-] | 0.19 ± 0.02 | -2.79 ± 0.02 | ring opening |